Partners for COC(=O)OCF: lowest computed barriers found (gas phase, no zero-point energy; reactants and products apart; closed-shell steps only; from a machine-learned potential)

barrier and reaction energy in kcal/mol
phosphoric acid → COC(O)(OCF)OP(=O)(O)O   13.2 ± 0.8   4.4 ± 0.8
methylborane → CBOC.O=COCF   16.6 ± 0.6   -33.9 ± 0.6
hydrogen bromide → COC(O)(Br)OCF   19.9 ± 0.6   9.7 ± 0.6
nitrone → COC1(OCF)OCN(C)O1   25.5 ± 0.8   -1.8 ± 0.8
vinyl alcohol → COC(O)(CC=O)OCF   27.3 ± 0.7   -4.9 ± 0.7
ammonia → COC(N)=O.OCF   32.6 ± 0.6   -1.0 ± 0.6
phenol → CO[C@@](O)(OCF)[C@H]1C=CC=CC1=O   37.1 ± 1.0   17.6 ± 1.0
phosphaethene → COC1(OCF)CPO1   37.5 ± 0.6   -9.7 ± 0.6
methanol → COC(=O)OC.OCF   40.8 ± 0.6   -1.9 ± 0.6
silane → COC(O[SiH3])OCF   41.0 ± 0.6   -22.0 ± 0.6
water → COC(O)(O)OCF   45.7 ± 0.6   4.2 ± 0.6
methyl azide → COC(=O)N(C)/N=N\OCF   53.5 ± 0.8   22.3 ± 0.8
cyclopentadiene → COC(=O)O[C@@H](F)[C@@H]1C=CCC1   56.5 ± 0.8   -24.4 ± 0.8
1,3-butadiene → C/C=C\CC(F)OC(=O)OC   58.7 ± 2.2   -26.5 ± 0.8
hydrogen cyanide → COC(=O)/N=C\OCF   63.1 ± 0.6   -3.9 ± 0.6
2-methoxybutadiene → C=C(OC)C(COC)C(=O)OCF   63.3 ± 0.9   -6.3 ± 0.9